Calculated reactions, lowest barriers found (gas phase, electronic energies; products apart; closed-shell steps only)

Reactions of C=C(N)C(NN)C(C)=O
→ C=C([O-])C(NN)C(C)=[NH2+]: barrier 50.6 ± 0.6 kcal/mol, energy change +33.6 ± 0.6 kcal/mol  ([1,5] hydrogen shift)
→ C=C(N)/C(NN)=C(\C)O: barrier 54.5 ± 0.6 kcal/mol, energy change +7.9 ± 0.6 kcal/mol
→ C=C(N)C=N.CC(N)=O: barrier 61.3 ± 0.6 kcal/mol, energy change -19.6 ± 0.6 kcal/mol
→ C=C(N)C(=N)C(C)=O.N: barrier 62.0 ± 0.6 kcal/mol, energy change -11.2 ± 0.6 kcal/mol  (loss of ammonia)
→ C=C(N)C(NN)C(=C)O: barrier 71.5 ± 0.7 kcal/mol, energy change +13.5 ± 0.6 kcal/mol  ([1,3] hydrogen shift)
→ CC(=N)C(NN)C(C)=O: barrier 72.0 ± 0.6 kcal/mol, energy change -2.5 ± 0.6 kcal/mol  ([1,3] hydrogen shift)

---

Reactions of C/C=C1/COCC1C
→ C=C(CC)C(C)C=O: barrier 74.5 ± 2.0 kcal/mol, energy change -2.3 ± 0.3 kcal/mol
→ C/C=C(/C)C(C)C=O: barrier 77.7 ± 2.0 kcal/mol, energy change -2.9 ± 0.3 kcal/mol
→ C/C=C(/C=O)C(C)C: barrier 87.0 ± 2.0 kcal/mol, energy change -7.2 ± 0.3 kcal/mol

---

Reactions of CCSC1=CS1
→ CCSC#CS: barrier 26.2 ± 0.4 kcal/mol, energy change -14.4 ± 0.5 kcal/mol
→ CCSC=C=S: barrier 28.9 ± 2.1 kcal/mol, energy change -25.6 ± 0.5 kcal/mol
→ S=C1CCCS1: barrier 34.0 ± 0.5 kcal/mol, energy change -56.3 ± 0.5 kcal/mol
→ CC1CC(=S)S1: barrier 34.7 ± 0.4 kcal/mol, energy change -43.5 ± 0.5 kcal/mol

---

Reactions of N[C@@H]1NOC[C@H]1O
→ N.OC1C=NOC1: barrier 56.9 ± 0.5 kcal/mol, energy change +4.8 ± 0.5 kcal/mol  (loss of ammonia)
→ N=CC(O)CON: barrier 58.9 ± 0.5 kcal/mol, energy change +10.7 ± 0.5 kcal/mol
→ C=O.NC(N)=CO: barrier 68.1 ± 0.5 kcal/mol, energy change -8.2 ± 0.5 kcal/mol  (loss of formaldehyde)
→ NC1C=CON1.O: barrier 76.9 ± 0.5 kcal/mol, energy change +9.5 ± 0.5 kcal/mol  (loss of water)

---

Reactions of C=NC(=C)C(=C)O
→ C=C(O)C1=NCC1: barrier 34.7 ± 0.5 kcal/mol, energy change -2.2 ± 0.5 kcal/mol  (ring closure (ring of 4))
→ C=NC1=C(O)CC1: barrier 41.7 ± 0.5 kcal/mol, energy change +3.6 ± 0.5 kcal/mol  (ring closure (ring of 4))
→ C=C1NCOC1=C: barrier 47.0 ± 0.5 kcal/mol, energy change -7.5 ± 0.5 kcal/mol
→ CC1=NCCC1=O: barrier 49.3 ± 0.5 kcal/mol, energy change -34.3 ± 0.5 kcal/mol

---

Reactions of O=C(O)CCN[N+](=O)[O-]
→ O=C(O)CC/N=[N+](\[O-])O: barrier 40.3 ± 0.6 kcal/mol, energy change +8.9 ± 0.6 kcal/mol  ([1,3] hydrogen shift)
→ N=CCC(=O)O.O=NO: barrier 55.0 ± 0.7 kcal/mol, energy change +3.1 ± 0.6 kcal/mol
→ O.O=C1CCN=[N+]([O-])O1: barrier 58.7 ± 0.7 kcal/mol, energy change +25.5 ± 0.6 kcal/mol  (loss of water)
→ C=CC(=O)O.N=[N+]([O-])O: barrier 59.9 ± 0.6 kcal/mol, energy change +30.8 ± 0.6 kcal/mol
→ N=[N+]([O-])OCCC(=O)O: barrier 71.8 ± 0.6 kcal/mol, energy change +15.8 ± 0.6 kcal/mol  ([1,3] shift of a group)
→ O=NNCCC1(O)OO1: barrier 77.7 ± 0.6 kcal/mol, energy change +56.9 ± 0.6 kcal/mol
→ C=N.O=NOCC(=O)O: barrier 78.3 ± 2.1 kcal/mol, energy change +20.3 ± 0.6 kcal/mol

---

Reactions of [NH2+]=C1CC(F)=C1[S-]
→ C=C(F)C([S-])=C=[NH2+]: barrier 33.4 ± 0.6 kcal/mol, energy change +14.4 ± 0.5 kcal/mol  (ring opening)
→ NC1C=C(F)C1=S: barrier 62.5 ± 0.5 kcal/mol, energy change -4.4 ± 0.5 kcal/mol  ([1,2] hydrogen shift)
→ NC1=CC(F)=C1S: barrier 75.0 ± 0.6 kcal/mol, energy change +26.4 ± 0.5 kcal/mol  ([1,4] hydrogen shift)
→ C/C(F)=C1/SC1=N: barrier 87.5 ± 0.5 kcal/mol, energy change -3.7 ± 0.5 kcal/mol
→ NC1=C(CF)C1=S: barrier 108.6 ± 0.7 kcal/mol, energy change +0.3 ± 0.5 kcal/mol

---

Reactions of CC(CN)/C(=C/O)CO
→ C=C(C=O)C(C)CN.O: barrier 34.5 ± 0.6 kcal/mol, energy change +4.5 ± 0.6 kcal/mol  (loss of water)
→ C=O.CC(/C=C/O)CN: barrier 89.8 ± 0.7 kcal/mol, energy change +24.9 ± 0.6 kcal/mol  (loss of formaldehyde)

---

Reactions of C[CH+]CCC(F)F
→ CC[CH+]CC(F)F: barrier 30.7 ± 0.5 kcal/mol, energy change +8.8 ± 0.5 kcal/mol

---

Reactions of COCCCC(=O)OC
→ COCC/C=C(\O)OC: barrier 79.2 ± 0.4 kcal/mol, energy change +26.0 ± 0.4 kcal/mol  ([1,3] hydrogen shift)
→ COC[C@@H]1C[C@@]1(O)OC: barrier 89.2 ± 0.4 kcal/mol, energy change +36.6 ± 0.4 kcal/mol
→ C=CCOC.CO[C]O: barrier 90.2 ± 0.4 kcal/mol, energy change +74.9 ± 0.4 kcal/mol
→ C=O.CCCC(=O)OC: barrier 90.5 ± 2.0 kcal/mol, energy change +9.0 ± 0.4 kcal/mol  (loss of formaldehyde)
→ COC(=O)C(C)CCO: barrier 97.7 ± 2.0 kcal/mol, energy change -8.6 ± 0.4 kcal/mol

---

Reactions of CC(=N)CC(=O)CS
→ C=C(O)CS.CC#N: barrier 40.2 ± 0.6 kcal/mol, energy change +15.6 ± 0.6 kcal/mol
→ C[C@@]1(N)CC(=O)[C@H]1S: barrier 66.1 ± 0.6 kcal/mol, energy change +8.5 ± 0.6 kcal/mol
→ C=C(O)CS.C=C=N: barrier 67.9 ± 0.6 kcal/mol, energy change +43.4 ± 0.6 kcal/mol
→ CC(C)=N.O=C1CS1: barrier 69.6 ± 0.6 kcal/mol, energy change +26.8 ± 0.6 kcal/mol
→ C=C(N)CC(=O)CS: barrier 69.8 ± 0.6 kcal/mol, energy change +3.5 ± 0.6 kcal/mol  ([1,3] hydrogen shift)
→ CC1=NC(O)(CS)C1: barrier 77.7 ± 0.6 kcal/mol, energy change +12.9 ± 0.6 kcal/mol
→ C.N#CCC(=O)CS: barrier 102.1 ± 0.6 kcal/mol, energy change +7.2 ± 0.6 kcal/mol  (loss of methane)
→ C=S.CC(=N)CC=O: barrier 115.3 ± 0.6 kcal/mol, energy change +33.6 ± 0.6 kcal/mol

---

Reactions of FC(F)(F)OCCBr
→ Br.C=COC(F)(F)F: barrier 65.3 ± 0.6 kcal/mol, energy change +20.2 ± 0.6 kcal/mol  (loss of hydrogen bromide)
→ C=CBr.OC(F)(F)F: barrier 68.6 ± 0.6 kcal/mol, energy change +16.1 ± 0.6 kcal/mol
→ C=CBr.F.O=C(F)F: barrier 70.8 ± 0.6 kcal/mol, energy change +25.7 ± 0.6 kcal/mol
→ CC(Br)OC(F)(F)F: barrier 74.6 ± 0.6 kcal/mol, energy change -1.3 ± 0.6 kcal/mol
→ FCCBr.O=C(F)F: barrier 75.3 ± 0.6 kcal/mol, energy change +11.3 ± 0.6 kcal/mol
→ FCCOC(F)(F)Br: barrier 90.5 ± 0.7 kcal/mol, energy change +16.6 ± 0.6 kcal/mol